Addition, calculated (gas phase, no zero-point energy; relative to separate molecules; closed-shell steps only; machine-learned potential)

barrier, reaction energy in kJ/mol
C#[N+][O-].C[Si](C)(Cl)CCCO | C[Si](C)(Cl)CCCO/C=N\O | 106 ± 3 | -116 ± 3
C=CC=C.CC(=O)CC[Si](C)(C)Cl | C/C=C\CC[Si](C)(Cl)CCC(C)=O | 241 ± 9 | -74 ± 4
C[Si](C)(Cl)CS(C)(=O)=O.P | C[Si](C)(Cl)C[SH](C)(=O)OP | 302 ± 3 | 213 ± 3
C=C(CC)CS.CC(N)/C=C/O | CC[C@H](CS)C[C@@H](C=O)[C@@H](C)N | 145 ± 4 | -119 ± 4
C=CO.C[Si](C)(Cl)CC(F)(F)F | C[Si](Cl)(CCCO)CC(F)(F)F | 396 ± 4 | -72 ± 4
COOC(C)=S.OPCCS | COOC(C)SP(O)CCS | 119 ± 3 | -128 ± 3